Lowest calculated barriers found (gas phase, no zero-point energy; products apart; closed-shell steps only; from a machine-learned potential)

{
 "reactant": "C=N/C(=C\\C(C)(Cl)Br)CO",
 "reactions_kcal_mol": [
  {
   "product": "C/C(Cl)=C\\C(CO)=N/CBr",
   "barrier": 25,
   "reaction_energy": -9,
   "error": 1,
   "type": "[1,5] shift of a group"
  },
  {
   "product": "C/C(Br)=C\\C(CO)=N/CCl",
   "barrier": 32,
   "reaction_energy": -8,
   "error": 1,
   "type": "[1,5] shift of a group"
  },
  {
   "product": "C[C@](Cl)(Br)[C@@H]1CN=C1CO",
   "barrier": 41,
   "reaction_energy": -4,
   "error": 1,
   "type": "ring closure (ring of 4)"
  },
  {
   "product": "Br.C=N/C(=C\\C(=C)Cl)CO",
   "barrier": 44,
   "reaction_energy": 16,
   "error": 2,
   "type": "loss of hydrogen bromide"
  },
  {
   "product": "C=O.CN=C=CC(C)(Cl)Br",
   "barrier": 54,
   "reaction_energy": 22,
   "error": 1,
   "type": "loss of formaldehyde"
  },
  {
   "product": "CC(Cl)(Br)/C=C1/COCN1",
   "barrier": 56,
   "reaction_energy": -14,
   "error": 1
  }
 ]
}

{
 "reactant": "C[C@H]1CN[C@H](N)C1(C)C",
 "reactions_kcal_mol": [
  {
   "product": "CC(CN)C(C)(C)C=N",
   "barrier": 56,
   "reaction_energy": 11,
   "error": 1
  },
  {
   "product": "CC1CN=CC1(C)C.N",
   "barrier": 57,
   "reaction_energy": 8,
   "error": 1,
   "type": "loss of ammonia"
  },
  {
   "product": "CC(C)C(C)C/N=C\\N",
   "barrier": 92,
   "reaction_energy": 4,
   "error": 1
  },
  {
   "product": "C[C@H]1CN[C@@H](C)[C@]1(C)N",
   "barrier": 110,
   "reaction_energy": 1,
   "error": 1
  },
  {
   "product": "C=CC(C)(C)C(N)NC",
   "barrier": 112,
   "reaction_energy": 19,
   "error": 1
  }
 ]
}